[3+2] cycloaddition: 25 computed examples (electronic energies, gas phase; relative to separate molecules; machine-learned potential)

(barrier, reaction energy; kcal/mol)
- C=C=C[SiH3].C=[N+](C)[O-] → C=C1ON(C)CC1[SiH3]: 12.4 ± 0.6, -43.3 ± 0.6
- C=C=Cc1cccs1.O=[O+][O-] → C=C1OOOC1c1cccs1: 2.2 ± 0.8, -65.2 ± 0.8
- C#[N+][O-].C=C=COC(C)=O → CC(=O)O/C=C1/CC=NO1: 13.4 ± 0.7, -60.8 ± 0.7
- C=C=CC(=O)OC.C=[N+](C)[O-] → COC(=O)/C=C1/CON(C)C1: 14.9 ± 0.8, -44.2 ± 0.8
- C=C=CS(C)=O.C=CN(C)C → C=C1C=S(C)(=O)C(N(C)C)C1: 20.4 ± 0.8, -15.1 ± 0.8
- C=C=CC1CCC1.O=[N+]([O-])O → ON1OC/C(=C\C2CCC2)O1: 29.7 ± 0.8, -21.3 ± 0.8
- C=C=CC1CCC1.C=[N+](C)[O-] → CN1C/C(=C/C2CCC2)CO1: 14.2 ± 0.8, -41.5 ± 0.8
- C=C=CN.O=[N+]([O-])O → N/C=C1\CON(O)O1: 28.2 ± 0.6, -20.3 ± 0.6
- C=C=CF.C=[N+](C)[O-] → CN1CC/C(=C\F)O1: 9.8 ± 0.6, -47.2 ± 0.6
- C=C=CC#N.CN=[N+]=[N-] → CN1N=NC/C1=C/C#N: 17.6 ± 0.6, -48.0 ± 0.7
- C=C=Cc1cccs1.O=[O+][O-] → C=C=C[C@]12OOO[C@H]1C=CS2: 7.7 ± 0.8, -34.4 ± 0.8
- C=C=CP(C)C.C=[N+](C)[O-] → CN1CC/C(=C\P(C)C)O1: 13.6 ± 0.7, -47.9 ± 0.7
- C=C=CCC=C.O=[O+][O-] → C=CC/C=C1\COOO1: 6.5 ± 0.6, -67.4 ± 0.9
- C#[N+][O-].C=C=CBr → Br/C=C1\C=NOC1: 13.1 ± 0.5, -59.4 ± 0.5
- C=C=CN(C)C.C=[N+](C)[O-] → CN(C)/C=C1\CCN(C)O1: 12.4 ± 0.7, -41.8 ± 0.8
- C#[N+][O-].C=C=CCl → Cl/C=C1\CC=NO1: 12.7 ± 0.5, -61.9 ± 0.5
- C=C=CCOC.C=[N+](C)[O-] → COC/C=C1/CCN(C)O1: 14.3 ± 0.7, -46.7 ± 0.7
- C=C=CCO.C=[O+][O-] → OC/C=C1/CCOO1: -0.2 ± 0.3, -78.7 ± 0.3
- C=C=CCCO.O=[O+][O-] → OCC/C=C1/COOO1: 7.4 ± 0.8, -67.3 ± 1.0
- C=C=CC#N.CN=[N+]=[N-] → C=C=Cc1nnnn1C: 25.0 ± 0.6, -30.6 ± 0.6
- C=C=CC(F)(F)F.CN=[N+]=[N-] → C=C1N=NN(C)C1C(F)(F)F: 19.1 ± 0.8, -42.2 ± 0.8
- C#[N+][O-].C=C=CBr → C=C1ON=CC1Br: 15.7 ± 0.5, -61.2 ± 0.5
- C=C=CN.O=[N+]([O-])O → N/C=C1/CON(O)O1: 26.4 ± 0.6, -22.6 ± 0.6
- C=C=CS.C=[N+]=[N-] → S/C=C1/CCN=N1: 15.8 ± 0.5, -54.2 ± 0.5
- C#[N+][O-].C=C=CCCO → OCC/C=C1\CC=NO1: 15.4 ± 0.6, -59.2 ± 0.7